Calculated relative energies of isomers, kJ/mol (gas phase, no zero-point energy; best shapes found; ±3 kJ/mol)

isomer,energy
C/C=C/C(=O)C[Si](C)(C)O,0
C=C(/C=C\O)O[Si](C)(C)C,77
C[Si]1(C)CC(=O)CC(O)C1,84
C[Si](C)(C)C/C(O)=C/C=O,102
C[Si]1(C)CC(=O)C(CO)C1,106
C[Si](C)(C)CC(=O)/C=C\O,108
C[Si](C)(C)/C=C(O)/C=C\O,181

isomer,energy
CC(=O)CCC(=O)CC=O,0
CC(=O)CC/C(O)=C\C=O,8
CC(=O)CCC(=O)/C=C/O,14
CC(=O)CCC(O)=C=CO,140